Computed reactions, easiest found (gas phase, no zero-point energy; closed-shell steps only)

Start: CP(C)[C@H]1[C@@H]2CCC[C@@H]21

| product | barrier (kcal/mol) | reaction energy (kcal/mol) | kind |
|---|---|---|---|
| CP(C)CC1=CCCC1 | 64 ± 2 | -10 ± 1 |  |
| C=P(C)=CC1CCCC1 | 75 ± 2 | +30 ± 1 |  |

Start: C1C[C@@H]2[C@H](C1)[C@@H]2[C@@H]1CO1

| product | barrier (kcal/mol) | reaction energy (kcal/mol) | kind |
|---|---|---|---|
| C(=C1CCCC1)C1CO1 | 62 ± 2 | -9 ± 1 |  |
| C(=C1\CO1)/C1CCCC1 | 82 ± 2 | +1 ± 1 |  |

Start: c1cc([C@H]2[C@@H]3CCC[C@@H]32)ccn1

| product | barrier (kcal/mol) | reaction energy (kcal/mol) | kind |
|---|---|---|---|
| C(=C1CCCC1)c1ccncc1 | 67 ± 2 | -6 ± 1 |  |
| C1=C/C(=C/C2=CCCC2)CC=N1 | 87 ± 2 | +20 ± 1 |  |